Calculated start, saddle point and product (gas phase, no zero-point energy; from a machine-learned potential, ±3 kJ/mol)

CC(C)C(=O)CC(=O)B(O)O → CC(C)C(=O)CC1(O)OB1O

Reactant (Å):
O -0.24 -0.94 -1.59
C 0.30 -0.19 -0.80
C -0.43 1.06 -0.35
C -1.90 0.92 -0.63
O -2.49 1.71 -1.36
C 1.67 -0.47 -0.23
C 1.51 -1.07 1.17
C 2.56 0.76 -0.21
B -2.74 -0.29 0.01
O -2.17 -1.04 0.98
O -4.00 -0.49 -0.41
H -0.27 1.22 0.72
H -0.03 1.93 -0.88
H 2.10 -1.23 -0.89
H 1.04 -0.35 1.85
H 2.48 -1.33 1.57
H 0.88 -1.96 1.15
H 3.56 0.49 0.14
H 2.17 1.52 0.47
H 2.66 1.20 -1.20
H -2.76 -1.73 1.30
H -4.23 0.17 -1.08

Transition state (Å), 202 kJ/mol above it:
O -0.10 -0.70 -2.06
C 0.28 -0.15 -1.05
C -0.49 1.05 -0.49
C -1.93 0.80 -0.20
O -2.68 1.78 -0.62
C 1.57 -0.55 -0.35
C 1.30 -1.06 1.06
C 2.54 0.63 -0.34
B -2.56 -0.56 0.29
O -2.41 -1.08 1.55
O -3.08 -0.93 -0.83
H -0.06 1.36 0.47
H -0.39 1.87 -1.19
H 1.98 -1.35 -0.95
H 0.86 -0.29 1.70
H 2.23 -1.37 1.52
H 0.62 -1.92 1.05
H 3.50 0.31 0.08
H 2.18 1.44 0.28
H 2.72 1.01 -1.34
H -2.82 -1.95 1.60
H -3.61 1.55 -0.46

Product (Å), at +143 kJ/mol:
O -0.29 -1.59 -0.32
C 0.21 -0.50 -0.15
C -0.66 0.74 -0.12
C -2.10 0.38 -0.25
O -2.89 1.47 0.06
C 1.70 -0.36 0.07
C 1.96 -0.27 1.58
C 2.30 0.83 -0.67
B -2.57 -1.02 -0.58
O -3.20 -2.17 -0.29
O -2.37 -0.21 -1.64
H -0.48 1.27 0.82
H -0.36 1.42 -0.92
H 2.13 -1.29 -0.30
H 1.57 0.66 1.99
H 3.03 -0.29 1.77
H 1.50 -1.10 2.11
H 3.38 0.85 -0.51
H 1.90 1.77 -0.29
H 2.11 0.78 -1.74
H -3.43 -2.67 -1.07
H -3.79 1.18 0.18

Changing bonds at start, saddle and product (Å; atoms numbered as listed): O11-H22 0.96, 2.56, 2.69; C4-O11 2.54, 2.17, 1.53; O5-H22 2.34, 0.97, 0.96